[1,6] hydrogen shift, calculated barrier and reaction energy (gas phase, electronic energies; closed-shell steps only; ±3 kJ/mol)

barrier, reaction energy in kJ/mol
C/C(C=O)=C1\OCN1C | C/C(=C/O)[C-]1OC=[N+]1C | 248 | 173
CS/C(C)=C1/C2=CC21 | C=[S+][C-](C)C1=C2CC21 | 256 | 78
CN/C(C)=C(\C)C(F)=C=N | C/N=C(C)/C(C)=C(/F)[C]N | 211 | 58
CN/C(C)=C(\C)C(F)=C=N | C=C(NC)/C(C)=C(/F)[C]N | 123 | 74
CC1=C=NC(C)C=C1 | CC1=CCC(C)=N[C]1 | 182 | 17